Substituent effects on [R]C1=CC(=O)NC1=O with acetic acid (addition), computed (gas phase, electronic energies; relative to separate molecules; lowest routes found; ±1 kcal/mol)

R = carbamoyl: CC(=O)O.NC(=O)C1=CC(=O)NC1=O → CC(=O)O[C@@H]1C(=O)NC(=O)[C@H]1C(N)=O

| R | barrier (kcal/mol) | reaction energy (kcal/mol) |
|---|---|---|
| carboxy | 24.9 | -12.8 |
| chloromethyl | 31.9 | -13.1 |
| chloro | 34.5 | -11.8 |
| carbamoyl | 36.6 | -13.2 |
| allyl | 37.2 | -11.2 |